Calculated start, saddle point and product (electronic energies, gas phase; ±0.4 kcal/mol)

C=C(Cl)C(C)F → C=CC(=C)Cl.F (loss of hydrogen fluoride)

Start (Å)
C 0.20 -1.65 1.07
C -0.45 -0.70 0.40
Cl -2.08 -0.28 0.80
C 0.16 0.10 -0.71
C 0.23 1.58 -0.44
F -0.58 -0.11 -1.87
H 1.21 -1.90 0.80
H -0.26 -2.18 1.89
H 1.16 -0.31 -0.90
H 0.86 1.77 0.42
H -0.76 1.98 -0.25
H 0.66 2.09 -1.31

Saddle point (Å), 60.8 kcal/mol above the start
C 0.27 -1.87 0.79
C -0.22 -0.63 0.63
Cl -1.55 -0.07 1.57
C 0.40 0.30 -0.30
C 0.18 1.69 -0.30
F -0.85 0.12 -1.82
H 1.09 -2.20 0.17
H -0.14 -2.54 1.53
H 1.20 -0.12 -0.89
H -0.39 2.12 0.51
H -0.59 1.29 -1.24
H 0.95 2.31 -0.75

Product (Å), 7.7 kcal/mol from the start
C 0.32 -1.87 0.88
C -0.03 -0.59 0.82
Cl -1.34 -0.01 1.81
C 0.63 0.38 -0.04
C 0.32 1.68 -0.14
F -1.43 0.51 -2.50
H 1.14 -2.23 0.27
H -0.18 -2.57 1.53
H 1.44 -0.03 -0.63
H -0.47 2.12 0.45
H -0.92 0.69 -1.75
H 0.88 2.32 -0.80

Bond lengths, start to saddle to product (Å; atoms in order): C4–F6 1.39, 1.97, 3.21; C5–H11 1.09, 1.28, 2.26; F6–H11 2.64, 1.34, 0.92